Lowest calculated barriers found (gas phase, electronic energies; relative to separate molecules; products apart, ions in contact; closed-shell steps only; from a machine-learned potential)

**CCC(O)(OC(C)C)C(C)=N**

| product | reaction energy (kcal/mol) | barrier (kcal/mol) |
|---|---|---|
| C=C(N)C(=O)CC.CC(C)O | 12.6 ± 0.8 | 55.1 ± 0.8 |
| CC=N.CCC(=O)OC(C)C | 2.1 ± 0.8 | 84.1 ± 0.8 |
| CC.CC(=N)C(=O)OC(C)C | 0.4 ± 0.8 | 87.1 ± 0.8 |
| C=C.CC(=N)[C]O.CC(C)O | 95.3 ± 0.8 | 98.6 ± 0.8 |
| C.CCC(O)(C#N)OC(C)C | 11.3 ± 0.8 | 102.0 ± 0.8 |


**CNC=C(N)N.NCC1(F)C=C1**

| product | reaction energy (kcal/mol) | barrier (kcal/mol) |
|---|---|---|
| C/N=C/C(N)(N)[C@H]1C[C@@]1(F)CN | -47.0 ± 0.8 | 23.6 ± 0.8 |


**CNO[C@]1(NCF)P[C@H]1O**

| product | reaction energy (kcal/mol) | barrier (kcal/mol) |
|---|---|---|
| CNO/C(=N\CF)C(O)P | -6.2 ± 0.7 | 33.6 ± 0.7 |
| CNOC(P)(C=O)NCF | -9.5 ± 0.7 | 46.9 ± 0.7 |


**CC1=C=C(N)OC=N1**

| product | reaction energy (kcal/mol) | barrier (kcal/mol) |
|---|---|---|
| C/C(C#CN)=N/C=O | -5.5 ± 0.6 | 17.2 ± 0.6 |
| C#N.CC#CC(N)=O | -10.3 ± 0.6 | 25.9 ± 0.6 |
| Cc1cc(=N)ocn1 | -43.6 ± 0.6 | 25.9 ± 0.6 |


**Cl[C@]12COC[C@@H]1C=CC=C2Br**

| product | reaction energy (kcal/mol) | barrier (kcal/mol) |
|---|---|---|
| Cl[C@@H]1C=CC(Br)=C2COC[C@@H]21 | -5.4 ± 0.8 | 25.6 ± 0.8 |
| Cl[C@H]1C=C[C@H]2COCC2=C1Br | -1.5 ± 0.8 | 35.5 ± 0.8 |
| Cl/C1=C(Br)/C=C\C=C\COC1 | 31.8 ± 0.8 | 50.1 ± 0.8 |
| Brc1cccc2c1C[OH+]C2.[Cl-] | 20.9 ± 0.8 | 60.2 ± 0.8 |
| Cl[C@]12COCC1=C[C@H]1C[C@]12Br | 15.8 ± 0.8 | 77.8 ± 0.8 |


**CN1SS1.N#C/C=N/C=O**

| product | reaction energy (kcal/mol) | barrier (kcal/mol) |
|---|---|---|
| N#CC(CN1SS1)/N=C\O | -21.4 ± 0.7 | 42.3 ± 0.7 |


**[O-]CC(Cl)CF**

| product | reaction energy (kcal/mol) | barrier (kcal/mol) |
|---|---|---|
| FCC1CO1.[Cl-] | -15.5 ± 0.4 | 9.2 ± 0.4 |
| OC/C=C/F.[Cl-] | -33.2 ± 0.4 | 21.0 ± 0.4 |
| OC/C=C\F.[Cl-] | -23.5 ± 0.4 | 21.8 ± 0.4 |
| ClC1COC1.[F-] | 9.1 ± 0.4 | 27.3 ± 0.5 |
| C=CCl.C=O.[F-] | 8.0 ± 0.4 | 28.5 ± 0.4 |
| OC[C-](Cl)CF | 11.8 ± 0.4 | 33.5 ± 0.4 |
| O/C=C/CF.[Cl-] | -41.9 ± 0.4 | 62.8 ± 0.4 |


**C=C(C)C(C)(N)N(C)C**

| product | reaction energy (kcal/mol) | barrier (kcal/mol) |
|---|---|---|
| C=C(C)C(C)=N.CNC | 10.7 ± 0.6 | 52.7 ± 0.6 |
| C=C(C)C(=C)N.CNC | 14.9 ± 0.6 | 67.7 ± 0.6 |
| CN(C)C1(C)NC1(C)C | 6.1 ± 0.6 | 76.5 ± 0.6 |
| C=C(N)N(C)C.C=CC | 17.6 ± 0.6 | 78.7 ± 0.6 |
| C.C=C(C)C(=N)N(C)C | 3.6 ± 0.6 | 83.9 ± 0.7 |
| C=C(C)C(N)CN(C)C | 1.6 ± 0.6 | 100.9 ± 2.1 |
| C/C=C(/C)C(C)(N)NC | -4.1 ± 0.6 | 103.0 ± 0.6 |


**NC(N)N(C=O)C=O**

| product | reaction energy (kcal/mol) | barrier (kcal/mol) |
|---|---|---|
| NC=[NH2+].O=C/N=C/[O-] | 16.2 ± 0.6 | 22.1 ± 0.6 |
| N/C=N/C=O.NC=O | 9.9 ± 0.6 | 52.5 ± 0.6 |
| N=CN.O=C/N=C/O | 25.3 ± 0.6 | 58.6 ± 0.6 |


**CNC[Si](C)(C)N**

| product | reaction energy (kcal/mol) | barrier (kcal/mol) |
|---|---|---|
| C.CN1C[Si]1(C)N | 25.8 ± 0.5 | 75.5 ± 0.5 |
| C.CNC[Si](C)=N | 49.6 ± 0.5 | 82.0 ± 0.5 |
| C=[Si](C)N.CNC | 50.6 ± 0.5 | 88.0 ± 0.5 |
| C.C=[Si](N)CNC | 50.7 ± 0.5 | 88.6 ± 0.5 |


**CC1=NC(N)CCS1**

| product | reaction energy (kcal/mol) | barrier (kcal/mol) |
|---|---|---|
| C=C.CC(=S)/N=C/N | 30.6 ± 0.6 | 46.6 ± 0.6 |
| C=C.CC(=S)/N=C\N | 30.3 ± 0.6 | 48.9 ± 0.6 |
| CC(=N)SCCC=N | 15.3 ± 0.6 | 57.3 ± 0.6 |
| C=C1NC(N)CCS1 | 11.1 ± 0.6 | 66.0 ± 0.6 |
| C=CSC(C)/N=C/N | 19.8 ± 0.6 | 83.3 ± 0.6 |
| CC1=N[C@H](N)[C@H](C)S1 | -3.2 ± 0.6 | 84.9 ± 0.6 |
| CCS/C(C)=N\C=N | 18.0 ± 0.6 | 105.2 ± 0.6 |


**CBC(=O)N=N**

| product | reaction energy (kcal/mol) | barrier (kcal/mol) |
|---|---|---|
| C[BH-](C#[O+])N=N | -22.2 ± 0.4 | 4.6 ± 0.4 |
| C[BH2-]C#[O+].N#N | -63.0 ± 0.4 | 10.7 ± 0.4 |
| C[B-]1(C#[O+])N=N1.[H][H] | -7.6 ± 0.4 | 44.7 ± 0.5 |